Calculated reactions (electronic energies, gas phase; machine-learned potential, ±0.013 eV)

reactant: CO/[N:1]=C/[NH:2]B(C)N
product: CO[NH:1]/C=[N:2]/B(C)N
bonds: broken N2–H3; formed N1–H3
barrier: 2.37 eV

---

reactant: C/C(=[CH:1]/O)[O:2][CH2:3][OH:4]
product: CC([CH2:1]O)=[O:2].[CH2:3]=[O:4]
bonds: broken O2–C3, O4–H5; formed C1–H5
barrier: 1.64 eV

reactant: C/C(=C/[OH:1])[O:2][CH2:3][OH:4]
product: C/C(=C/[OH:1])[OH:2].[CH2:3]=[O:4]
bonds: broken O1–H5, O2–C3, O4–H6; formed O1–H6, O2–H5
barrier: 1.77 eV

reactant: C/C(=C/[OH:1])[O:2][CH2:3]O
product: C/C(=C/[O:1][CH2:3]O)[OH:2]
bonds: broken O1–H4, O2–C3; formed O1–C3, O2–H4
barrier: 2.21 eV